Computed reactions, easiest found (electronic energies, gas phase; products apart; ±0.6 kcal/mol)

# CCCOC1=CCNCO1
1. C=NCCC(=O)OCCC; reaction energy -15.9 kcal/mol, Ea = 37.9 kcal/mol
2. C=CC.OC1=CCNCO1; reaction energy 13.5 kcal/mol, Ea = 71.2 kcal/mol
3. C=CC(OC=N)OCCC; reaction energy 6.5 kcal/mol, Ea = 75.2 kcal/mol

# CCC(C)C(=N)[SiH3]
1. CCC(C)C(N)=[SiH2]; reaction energy 20.3 kcal/mol, Ea = 51.9 kcal/mol
2. C/C=C\C.N=C[SiH3]; reaction energy 28.5 kcal/mol, Ea = 76.9 kcal/mol
3. C[C@@H]1CC[C@]1(N)[SiH3]; reaction energy 8.0 kcal/mol, Ea = 94.8 kcal/mol
4. CCCC.N#C[SiH3]; reaction energy -2.9 kcal/mol, Ea = 97.9 kcal/mol

# c1ccc(C2CCN=N2)cc1
1. N#N.c1ccc(C2CC2)cc1; reaction energy -28.7 kcal/mol, Ea = 38.2 kcal/mol